Calculated relative energies of isomers, kcal/mol (electronic energies, gas phase; best shapes found; machine-learned potential, ±0.7 kcal/mol)

isomer,energy
N[C@@H]1NC(=C=O)C[C@H]1C=O,0.0
N[C@@H]1NO[C@@H]2C(=C=O)C[C@H]12,41.5
N[C@H](N=O)[C@@H]1C=C(C=O)C1,56.0
N[C@H]1[C@H]2CC3=C(O)N1O[C@H]32,72.8